Easiest reactions found, calculated (gas phase, electronic energies; reactants and products apart; closed-shell steps only)

product, reaction energy, barrier (kJ/mol)

# CCC1=C2[CH-][NH+]21.CCOCl
CCC1=[NH+][CH-][C@H]1[C@H](C)OCl	-345 ± 3	68 ± 4

---

# C#C[C@H](CC)[C@@H](C)CC
C=C.C=C=CC(C)CC	+105 ± 2	250 ± 2  (loss of ethylene)
C=C=CCC.C=CCC	+100 ± 2	260 ± 2
C=C1CC[C@H](C)[C@H]1CC	-122 ± 2	335 ± 2

---

# CC(C)(/C=C/CS)CN
C=N.CC(C)=CCCS	+92 ± 3	229 ± 3
C=CC(C)(C)CN.C=S	+117 ± 3	233 ± 9
CC(C)(CN)CC1CS1	-14 ± 3	239 ± 3
CC1(C)CNC1CCS	+28 ± 3	302 ± 3
C=N.CC(C)/C=C/CS	+96 ± 3	422 ± 3

---

# CSC(C)(O)PO
CC(=O)PO.CS	+45 ± 2	189 ± 2  (loss of methanethiol)
CSC(C)P(O)O	-128 ± 2	244 ± 2
C=C(O)PO.CS	+96 ± 2	264 ± 2  (loss of methanethiol)
C=C(PO)SC.O	+63 ± 2	266 ± 2  (loss of water)
C.CSC(=O)PO	+8 ± 2	366 ± 2  (loss of methane)